Computed reactions and their energies (electronic energies, gas phase; products apart; closed-shell steps only; from a machine-learned potential, ±0.5 kcal/mol)

Start: COCC[C@@H]1COC[C@@H]1O
  COCCC1C=COC1.O   ΔE = +11 kcal/mol  (loss of water)
  COCCC(C=O)COC   ΔE = +10 kcal/mol
  COCC[C@H](C=O)[C@H](C)O   ΔE = -2 kcal/mol